Retro-[2+2] cycloaddition, calculated (gas phase, electronic energies; products apart; closed-shell steps only; machine-learned potential)

(reaction energy; eV)
BC1(CC)COC1=O → BC(=C)CC.O=C=O: -0.72 ± 0.02
CN1OC(C)(S)S1 → CC(=O)S.CN=S: -1.06 ± 0.09
O=C1SCN1C(=S)Cl → C=S.O=C=NC(=S)Cl: 1.36 ± 0.02
CC1OC2(CC2)N1C → C/C=N/C.O=C1CC1: 0.45 ± 0.02
CN1C(=O)C(C)(C)C1=O → CC(C)=C=O.CN=C=O: 1.58 ± 0.03
CC1CC(=O)/C1=C\Cl → C=CC.O=C=C=CCl: 1.71 ± 0.02